Isomers by computed energy, kcal/mol (gas phase, electronic energies; best shapes found)

isomer,energy
C/C=C(\Cl)N=C=S,0.0
CC(C#N)C(=S)Cl,0.4 ± 0.5
CC=C=NC(=S)Cl,27.1 ± 0.5
CC#C/N=C(\S)Cl,32.6 ± 0.5
S/C(Cl)=N\C1=CC1,54.3 ± 0.5

isomer,energy
C=C1C=CCC1,0.0
C#CCCC=C,34.7 ± 0.2
CC1C=C=CC1,65.3 ± 2.0

isomer,energy
CC#CC=O,0.0
CC1=CC1=O,6.3 ± 0.2
C=C=C=CO,16.2 ± 0.2

isomer,energy
C=C=C(O)OSC,0.0
CS(=O)CC#CO,4.4 ± 0.5
C[S+](O)[CH-]C#CO,28.6 ± 0.5
[CH2-][S+](O)CC#CO,34.4 ± 0.5

isomer,energy
C=CC(C#N)C(F)=S,0.0
N#C[C@@H]1[C@H]2CS[C@@]12F,14.7 ± 0.6
N#CC1=C(F)C1CS,39.9 ± 0.6

isomer,energy
C/N=C(\O)C(C)=O,0.0
C/N=C(/O)C(C)=O,7.2 ± 0.5
CC1=C(O)N(C)O1,73.3 ± 0.5